Calculated reactions, lowest barriers found (gas phase, electronic energies; products apart; machine-learned potential)

**C[C@@H]1[C@H](CO)N1C**

| product | reaction energy (kcal/mol) | barrier (kcal/mol) |
|---|---|---|
| C/C=[N+](\C)[CH-]CO | +25.1 ± 0.5 | 47.0 ± 0.5 |
| C=NC(CC)CO | -12.9 ± 0.5 | 64.0 ± 2.1 |
| C=CC(CO)NC | -5.6 ± 0.5 | 71.7 ± 0.5 |
| CNC(C)/C=C/O | -9.3 ± 0.5 | 72.6 ± 0.5 |
| C=C1C(C)N1C.O | +20.4 ± 0.5 | 81.3 ± 0.5 |
| C=O.CC1CN1C | +22.2 ± 0.5 | 83.5 ± 0.5 |